Computed reactions and their energies (gas phase, no zero-point energy; reactants and products apart; closed-shell steps only; ±0.6 kcal/mol)

From C=C=NCS.C=CC1=CC(=O)N=N1

| product | reaction energy (kcal/mol) | kind |
|---|---|---|
| O=C1C=C(C2CC[C]N2CS)N=N1 | -12 | [3+2] cycloaddition |
| C=C=NCSC1C(=O)NN=C1C=C | -44 | addition |

---

From CC(C)[C@H]1C=C[C@]1(Cl)[SiH2]O

| product | reaction energy (kcal/mol) | kind |
|---|---|---|
| CC(C)/C=C\C=C(\Cl)[SiH2]O | -9 | ring opening |
| CC(C)C1CC=C1Cl.O=[SiH2] | 44 |  |
| CC(C)[C@H]1[C@H]2C[C@]1(Cl)[SiH2]O2 | 4 |  |

---

From B1C2=C1SC2.SCC1SS1

| product | reaction energy (kcal/mol) | kind |
|---|---|---|
| B=C1CSC1SCC1SS1 | -18 |  |
| SCC1S[BH-]=C2SCC2=[S+]1 | -91 |  |

---

From BC1=CC[Si@H](N)[C@H]1C

| product | reaction energy (kcal/mol) | kind |
|---|---|---|
| BC1=C[SiH](N)C=C1.C | 20 | loss of methane |
| B[C@@H](C=C)[C@H](C)[SiH]=N | 53 |  |
| B/C(=C/C=[SiH]\N)CC | 33 |  |
| B/C(=C/C)C(C)[SiH]=N | 44 |  |
| B/C(=C/C[SiH]=N)CC | 42 |  |

---

From CC(C)[C@H]1O[C@@H]1Br

| product | reaction energy (kcal/mol) | kind |
|---|---|---|
| CC(C)C(Br)C=O | -20 |  |
| CC(C)C(=O)CBr | -24 |  |

---

From C=COC(C)(O)OC

| product | reaction energy (kcal/mol) | kind |
|---|---|---|
| CC=O.COC(C)=O | -13 | loss of acetaldehyde |
| C=CO.COC(C)=O | -3 |  |
| C=COC(C)=O.CO | 2 | loss of methanol |
| CC(=O)O.CCC=O | -23 | loss of acetic acid |
| C.C=COC(=O)OC | -6 | loss of methane |